Loss of nitrogen, calculated (gas phase, electronic energies; products apart; from a machine-learned potential)

barrier, reaction energy in kcal/mol
- [N-]=[N+]=NC(=O)C/C=C\CC(F)(F)F → N#N.O=C=NC/C=C\CC(F)(F)F: 26 ± 1, -52 ± 1
- C=CC/C=C/CC(=O)N=[N+]=[N-] → C=CC/C=C/CN=C=O.N#N: 27 ± 1, -53 ± 1
- C=CC/C=C\CC(=O)N=[N+]=[N-] → C=CC/C=C\CN=C=O.N#N: 27 ± 1, -52 ± 1
- COC(=O)C/C=C/CC=[N+]=[N-] → C=C/C=C/CC(=O)OC.N#N: 32 ± 1, -51 ± 1
- [N-]=[N+]=NC/C=C\CC(F)(F)F → C=N/C=C\CC(F)(F)F.N#N: 39 ± 2, -50 ± 1
- CSC/C=C/CN=[N+]=[N-] → CSC[C@H]1[C@@H]2CN12.N#N: 41 ± 1, -22 ± 1
- C=CC/C=C/CN=[N+]=[N-] → C=CC[C@H]1[C@@H]2CN12.N#N: 41 ± 1, -22 ± 1
- [N-]=[N+]=NC/C=C/CC(N)=O → N#N.NC(=O)C[C@H]1[C@@H]2CN12: 41 ± 2, -25 ± 1
- C=CC/C=C/CN=[N+]=[N-] → C=CC/C=C/C=N.N#N: 41 ± 2, -55 ± 1
- CCC/C=C/CN=[N+]=[N-] → CCC/C=C/C=N.N#N: 41 ± 2, -55 ± 1